Calculated reactions (gas phase, electronic energies; closed-shell steps only; ±0.6 kcal/mol)

From CC(=N)C(N)(O)P(O)C=N
  CC(=N)C(N)=O.N/C=P\O   barrier 35.0 kcal/mol
  CC(=N)C(=O)P(O)C=N.N   barrier 37.8 kcal/mol
  C/C(N)=C(\N)O.N=C=PO   barrier 58.3 kcal/mol
  CC(=N)C(=N)P(O)C=N.O   barrier 62.1 kcal/mol

From N[C@H]1C[C@@H]1C(N)(N)O
  N=C(N)[C@H]1C[C@@H]1N.O   barrier 40.4 kcal/mol
  N.NC(=O)[C@H]1C[C@@H]1N   barrier 43.9 kcal/mol
  N.N=C(O)[C@H]1C[C@@H]1N   barrier 57.1 kcal/mol
  NC(N)=O.NC1CC1   barrier 70.4 kcal/mol
  CC(C=N)C(N)(N)O   barrier 86.0 kcal/mol

From CO[Si](C)(CN)CBr
  CO[Si](C)(Br)CCN   barrier 57.1 kcal/mol
  CC[Si](Br)(CN)OC   barrier 58.9 kcal/mol
  CO[Si](C)(N)CCBr   barrier 79.2 kcal/mol
  C=O.C[SiH](CN)CBr   barrier 83.2 kcal/mol
  CBr.CO/[Si](C)=C\N   barrier 90.7 kcal/mol
  C=[Si](CN)OC.CBr   barrier 94.6 kcal/mol

From CCN(O)C(N=C=CN)OC
  C/C=N\O.CO/C=N/C=C/N   barrier 33.4 kcal/mol
  C/C=N/O.CO/C=N/C=C\N   barrier 39.1 kcal/mol
  C=O.CCN(O)/C=N/C=C/N   barrier 40.8 kcal/mol
  C/C=N/C(N=C=CN)OC.O   barrier 64.0 kcal/mol
  CC/N=C(\N=C=CN)OC.O   barrier 66.4 kcal/mol
  C=C.COC(N=C=CN)NO   barrier 80.0 kcal/mol